Isomers, calculated energies in kJ/mol (gas phase, electronic energies; best shapes found)

CNC(=O)CC#N < N=C1COC(=N)C1 < COC(=N)CC#N < CO/C(N)=C\C#N < COC1=NC(=N)C1 < COC(=N)C=C=N < CO[C@@H]1N[C@@H]1C#N
0, 78 ± 2, 82 ± 2, 100 ± 2, 164 ± 2, 169 ± 2, 208 ± 2

CC(C)CC(=N)OCC=O < CC(C)CC(=N)O/C=C/O < CC(C)/C=C(/N)OCC=O
0, 44 ± 3, 62 ± 3

CC#CC(O)NC=O < CC#CC(N)OC=O < CC#C[C@@H]1N[C@@H](O)O1
0, 13 ± 2, 123 ± 2

NC1(OCC2CCC2)CCCO1 < CCCOC(=N)OCC1CCC1 < N=C(CCCO)OCC1CCC1
0, 11 ± 4, 17 ± 4

COC(=N)CC(=O)OC < COC(=O)/C=C(\N)OC < COC1(O)COC(=N)C1 < COC(=N)/C=C(\O)OC
0, 10 ± 3, 41 ± 3, 85 ± 3

N=C/C(O)=C/C=S < N=C/C(O)=C\C=S < N=CC(=O)/C=C/S < N=CC(=O)C1CS1 < N=CC(=O)CC=S < C=NC(=O)CC=S < N=CC1C=CSO1 < C=CSNC=C=O < C1=C2CC(O2)SN1
0, 1 ± 2, 3 ± 2, 8 ± 2, 19 ± 2, 21 ± 2, 79 ± 2, 124 ± 2, 273 ± 2

C[C@]12S[C@](C)(C[C@H]1ON)[C@@H]2N < C=C1[C@@H](N)[C@](C)(S)C[C@H]1ON < CC(=S)CC(ON)/C(C)=C\N < C=C(S)CC(ON)/C(C)=C/N
0, 21 ± 3, 47 ± 3, 76 ± 3

C=C(BC)C(O)CC#N < C=C=NC/C(BC)=C\O < C=C1NCC1(BC)C=O
0, 76 ± 3, 80 ± 3

O=C1OC=C2CC=C12 < O=C=C1CCC1=C=O < O=C1[C@]23CC[C@]12C3=O
0, 12 ± 1, 160 ± 2

S=CC1=CCCC1 < S=C=C1CCCC1 < C1#CSCCCC1 < C1CCC2=C(C1)S2
0, 32 ± 2, 155 ± 2, 169 ± 2